Computed reactions, easiest found (gas phase, no zero-point energy; products apart; machine-learned potential, ±3 kJ/mol)

CCN1N=CCOC1C

| product | barrier (kJ/mol) | reaction energy (kJ/mol) | kind |
|---|---|---|---|
| C=C/N=N/CC.CC=O | 179 | 96 | retro-[4+2] cycloaddition |
| C=CN(CC)/N=C\CO | 252 | 86 |  |
| C=C.CC1N=NCCO1 | 277 | 125 | loss of ethylene |